[R]C1C=CCC1 with vinyl alcohol (addition): calculated barriers for 6 substituents R (gas phase, no zero-point energy; relative to separate molecules; lowest routes found; ±0.5 kcal/mol)

R = amino: C=CO.NC1C=CCC1 → C[C@H](O)[C@@H]1C=CC[C@H]1N

R,barrier relative to R = H / kcal/mol,reaction energy / kcal/mol
amino,-1,-27
cyclopropyl,0,-24
fluoromethyl,0,-25
H,0,-24
2-hydroxyethyl,0,-25
hydroxymethyl,2,-26
(R = H: 39 kcal/mol)